Easiest reactions found, calculated (electronic energies, gas phase; reactants and products apart; closed-shell steps only)

product, barrier, reaction energy (kcal/mol)

CCN1C=CO1.FC1=CON1Cl
CCN1O[C@H](Cl)[C@@H]1[C@H]1ON=C1F	27.2 ± 0.9	-72.1 ± 0.8
C[C@H]1N=C(CF)[C@H](C)N(C)S1
CNC(C)/C(CF)=N\C(C)=S	66.4 ± 2.1	2.4 ± 0.8
C/C=N/C(CF)=C(/C)N(C)S	69.6 ± 0.9	19.3 ± 0.8
C=CSN(C)C(C)C(=N)CF	69.9 ± 0.8	16.9 ± 0.8
C=N[C@@H](C)/C(CF)=N\[C@H](C)S	81.8 ± 2.2	9.1 ± 0.8
C=C(Br)N1NC1/C(CO)=N\C
C/N=C(/CO)C(=N)/N=C(\C)Br	38.7 ± 2.2	-44.2 ± 0.8
C/N=C1/COC[C@H](Br)N2N[C@H]12	71.5 ± 0.8	-5.2 ± 0.8
FC1=COC2=C1C2
FC1=C2C=C2OC1	89.8 ± 0.6	20.5 ± 0.5  ([1,5] hydrogen shift)
C=C(CNO)C(=O)CN
C=C1CNOC1(O)CN	37.8 ± 0.6	-6.8 ± 0.7
C/C(C[NH+]=O)=C(/[O-])CN	41.7 ± 0.7	34.0 ± 2.1  ([1,5] hydrogen shift)
C/C(C[NH+]=O)=C(\[O-])CN	43.3 ± 0.6	24.9 ± 2.1  ([1,5] hydrogen shift)
C=C(C=N)C(=O)CN.O	61.5 ± 0.6	-23.7 ± 0.6  (loss of water)
NCC(=O)C1CNOC1	66.3 ± 0.7	-7.6 ± 0.7
CC(F)(Br)C1(CN)CC1
NCC1(C(F)CBr)CC1	62.8 ± 0.7	3.2 ± 0.6
C=C(Br)C1(CN)CC1.F	64.5 ± 0.6	17.2 ± 0.6  (loss of hydrogen fluoride)
C=C[C@H](CN)[C@@](C)(F)Br	68.5 ± 0.7	-3.3 ± 0.6
C/C=C(/CN)C(C)(F)Br	70.2 ± 2.1	-2.4 ± 0.6
C/C(Br)=C(\CN)CCF	76.7 ± 0.6	-1.6 ± 0.6
C=N.CC(F)(Br)C1CC1	102.5 ± 0.7	23.1 ± 0.6
CC1=C(O)CCOC1O
C/C(C=O)=C(\O)CCO	47.8 ± 0.4	3.7 ± 0.4
C[C@H]1C(=O)CCO[C@@H]1O	65.5 ± 0.4	-7.9 ± 0.4  ([1,3] hydrogen shift)
C/C=C(/O)CCOC=O	70.5 ± 0.4	-0.6 ± 0.4
C/C=C(\O)CCOC=O	72.2 ± 0.4	-0.6 ± 0.4
C[C@]12O[C@H]1OCC[C@@H]2O	73.3 ± 0.4	17.0 ± 0.4
C=C/C(O)=C(/C)C(O)O	74.3 ± 0.5	13.0 ± 0.4
CCOC(O)C(C)=C=O	93.4 ± 0.4	15.3 ± 0.4
B1C2=C1OC2.OC1=CN=CC1
O[C@]12C=N[C@H](C1)[C@]13B[C@@]12CO3	15.7 ± 0.8	-27.4 ± 0.8  ([4+2] cycloaddition)
O=C1CC=NC1C1=[BH-]C=[O+]C1	18.5 ± 0.8	-84.1 ± 0.8
O=C1CC=NC1C1=[O+]CC=[BH-]1	19.4 ± 0.8	-84.4 ± 0.8
O[C@]12C=N[C@H](C1)[C@@]13B[C@@]21OC3	20.6 ± 0.8	-28.0 ± 0.8  ([4+2] cycloaddition)
OC1=CC=NC1C1=[O+]CC=[BH-]1	22.8 ± 0.9	-79.4 ± 0.8
OC1(B2C3=C2OC3)C=NCC1	23.2 ± 0.8	-25.4 ± 0.8  (addition)
O[C@H]1C=N[C@H](B2C3=C2OC3)C1	25.1 ± 0.8	-24.6 ± 0.8  (addition)